Calculated start, saddle point and product (gas phase, electronic energies; ±0.6 kcal/mol)

C=C(NN)C(=S)CC → CCC(=S)/C(C)=N\N ([1,3] hydrogen shift)

18
reactant, positions in Å
C 0.545 0.679 -1.301
C 0.411 -0.410 -0.516
N 1.349 -1.434 -0.477
N 2.238 -1.499 -1.571
C -0.749 -0.583 0.380
S -1.054 -2.016 1.109
C -1.630 0.605 0.665
C -0.986 1.533 1.696
H 1.383 0.757 -1.973
H -0.176 1.476 -1.270
H 0.949 -2.310 -0.168
H 1.884 -2.133 -2.279
H 3.120 -1.854 -1.234
H -2.577 0.229 1.048
H -1.838 1.153 -0.253
H -0.027 1.906 1.342
H -1.636 2.383 1.896
H -0.823 1.000 2.631

18
transition state, 57.7 kcal/mol above the reactant
C 1.512 0.892 -0.443
C 0.685 -0.285 -0.559
N 1.431 -1.149 -1.241
N 1.309 -2.515 -1.155
C -0.619 -0.511 0.030
S -1.018 -1.922 0.764
C -1.554 0.671 0.031
C -1.591 1.356 1.398
H 2.249 0.811 0.350
H 1.091 1.886 -0.552
H 2.266 -0.197 -1.292
H 1.149 -2.856 -0.214
H 2.069 -2.960 -1.642
H -2.548 0.305 -0.222
H -1.246 1.383 -0.737
H -0.602 1.720 1.671
H -2.279 2.201 1.380
H -1.922 0.651 2.158

18
product, -9.5 kcal/mol relative to the reactant
C 1.168 1.015 -1.017
C 0.664 -0.377 -0.720
N 1.497 -1.319 -1.119
N 1.243 -2.592 -0.967
C -0.616 -0.555 -0.079
S -1.332 -2.005 0.293
C -1.355 0.694 0.346
C -0.962 1.091 1.770
H 1.192 1.643 -0.129
H 0.546 1.518 -1.759
H 2.175 0.936 -1.414
H 0.382 -2.916 -0.528
H 1.955 -3.206 -1.311
H -2.421 0.481 0.315
H -1.154 1.515 -0.340
H 0.108 1.285 1.848
H -1.495 1.989 2.077
H -1.211 0.286 2.459

Changing bonds at start, saddle and product (Å; atoms numbered as listed): N3–H11 1.01, 1.27, 2.37; C1–H11 3.22, 1.57, 1.09